Isomers, calculated energies in kJ/mol (electronic energies, gas phase; best shapes found; from a machine-learned potential)

C[C@H]1C=CN[C@]1(O)C(=O)O  0
CC1C=CNC(O)(O)C1=O  15 ± 3
CC(CC=N)C(=O)C(=O)O  17 ± 3
CC(/C=C/N)C(=O)C(=O)O  22 ± 3
CC(C)C(=O)C(=O)OC=N  46 ± 3
CC1CC(=N)OC1=C(O)O  60 ± 3

OB1CC(S)CO1  0
O=CC(S)CBO  183 ± 2
OCC1CBOS1  237 ± 2
SC1CBOOC1  440 ± 2
SC1C[BH-]2O[O+]2C1  501 ± 2

CC(=O)OC(O)C(=O)CO  0
CC(=O)OC(O)/C(O)=C\O  35 ± 2
C=C1O[C@H](O)[C@@](O)(CO)O1  71 ± 2

NC(O)C(=O)CO  0
NC(O)/C(O)=C\O  44 ± 2
N[C@H](O)[C@@]1(O)CO1  72 ± 2
N[C@H](O)[C@]1(O)CO1  78 ± 2
N[C@H]1O[C@@]1(O)CO  80 ± 2

C[SiH]1CC=CCC1  0
C=C[C@H]1CC[Si@@H]1C  87 ± 2
C/C=C\C/C=[SiH]\C  195 ± 2
C=[SiH]CC/C=C/C  195 ± 2

COC(Br)=C=S  0
COC#CSBr  40 ± 2
C[O+]=C=C([S-])Br  97 ± 2
C=[O+]/C(Br)=C/[S-]  109 ± 9